[3,3] sigmatropic shift, calculated (gas phase, electronic energies; closed-shell steps only; from a machine-learned potential, ±0.6 kcal/mol)

(barrier; kcal/mol)
C=C=C(C)OC(C)N=O → C=C(O/N=C/C)C(C)=O: 29.2
C=CNSC(=C=NOC)C=C → C=CC(=S)/C(CC=N)=N\OC: 19.9
C#CNNC(=O)O → N=C=COC(=N)O: 42.5
C#CSC(=C=O)SNC → CNSC#COC=C=S: 53.7
O=C1CCC(=S)OC1 → C=C1COC(=C)SO1: 70.5
C=C=C(OC(=C)C#N)C(=C)C → C=C(C)C#CCCC(=O)C#N: 29.3